Lowest calculated barriers found (electronic energies, gas phase; products apart; closed-shell steps only; machine-learned potential)

CC(C)(C)c1cc(N)n[nH]1

| product | barrier (kcal/mol) | reaction energy (kcal/mol) | kind |
|---|---|---|---|
| CC(C)(C)c1cc(N)[nH]n1 | 48.3 ± 0.7 | 2.4 ± 0.7 | [1,5] hydrogen shift |
| CC(C)(C)C1C=C(N)N=N1 | 50.9 ± 0.7 | 24.9 ± 0.7 | [1,5] hydrogen shift |
| CC(C)(C)c1cc(=N)[nH][nH]1 | 64.7 ± 0.7 | 20.3 ± 0.7 | [1,3] hydrogen shift |
| CC(C)(C)C1=[NH+][N-]C(=N)C1 | 91.4 ± 0.7 | 34.4 ± 0.7 | [1,3] hydrogen shift |

---

C=C=C(C=C)O[SiH2]C

| product | barrier (kcal/mol) | reaction energy (kcal/mol) | kind |
|---|---|---|---|
| C=C[C-](C=C)/[O+]=[SiH]/C | 37.4 ± 0.6 | 24.3 ± 2.1 | [1,4] hydrogen shift |
| C=C[C-](C=C)/[O+]=[SiH]\C | 38.5 ± 0.6 | 23.9 ± 2.1 | [1,4] hydrogen shift |
| C#C/C(=C\C)O[SiH2]C | 46.0 ± 0.6 | -0.2 ± 0.6 | [1,5] hydrogen shift |
| C=CC#CC.C[SiH]=O | 52.5 ± 0.6 | 22.6 ± 0.6 |  |
| C=C=C=CC.C[SiH]=O | 64.2 ± 0.6 | 33.2 ± 0.6 |  |

---

C=C(COC)OCCC

| product | barrier (kcal/mol) | reaction energy (kcal/mol) | kind |
|---|---|---|---|
| C=CC.COCC(C)=O | 49.1 ± 0.4 | 4.7 ± 0.4 | loss of propene |
| C=C(C)OCCC.C=O | 54.5 ± 0.4 | 6.2 ± 0.4 | loss of formaldehyde |
| C=C=COC.CCCO | 87.5 ± 0.4 | 32.6 ± 0.4 |  |

---

Cc1cc(C2CO2)[nH]n1

| product | barrier (kcal/mol) | reaction energy (kcal/mol) | kind |
|---|---|---|---|
| Cc1cc(C2CO2)n[nH]1 | 50.3 ± 0.6 | 0.1 ± 0.6 | [1,5] hydrogen shift |
| Cc1cc(CC=O)[nH]n1 | 52.6 ± 2.1 | -21.9 ± 0.6 |  |
| CC(=O)c1cc(C)n[nH]1 | 63.5 ± 2.1 | -31.9 ± 0.6 |  |
| CC1=NN/C(=C/C=O)C1 | 83.4 ± 2.1 | -8.0 ± 0.6 |  |
| C=C1C=C(C2CO2)NN1 | 84.4 ± 0.6 | 32.7 ± 0.6 | [1,3] hydrogen shift |

---

O=C(O)c1cc([SiH3])n[nH]1

| product | barrier (kcal/mol) | reaction energy (kcal/mol) | kind |
|---|---|---|---|
| OC(O)=C1C=C([SiH3])N=N1 | 37.2 ± 0.6 | 32.2 ± 0.6 | hydrogen shift |
| N=C(C=C=N[SiH3])C(=O)O | 67.5 ± 0.6 | 12.2 ± 0.6 |  |
| O=C=O.[SiH3]c1cc[nH]n1 | 72.3 ± 0.6 | -2.2 ± 0.6 | loss of carbon dioxide |
| O=C(O)C1C=C2[SiH2]N2N1 | 105.3 ± 0.7 | 60.8 ± 0.6 |  |

---

C=C1C=C(OC)SCC1

| product | barrier (kcal/mol) | reaction energy (kcal/mol) | kind |
|---|---|---|---|
| C=C1C[CH-][S+]=C(OC)C1 | 61.7 ± 0.6 | 44.9 ± 0.6 | hydrogen shift |
| C=CC(=C)/C=C(\S)OC | 75.3 ± 2.1 | 22.1 ± 0.6 |  |
| C=CC(=C)CC(=S)OC | 79.3 ± 0.6 | 8.5 ± 0.6 |  |
| C=C1CC[S+]2[C-]1C2OC | 80.0 ± 0.6 | 61.1 ± 0.7 |  |